Calculated reactions, lowest barriers found (electronic energies, gas phase; reactants and products apart; closed-shell steps only; ±0.5 kcal/mol)

reaction, barrier, reaction energy (kcal/mol)
C=CC(N/C=C\C(F)F)B(O)O>>N=CC(C/C=C/B(O)O)C(F)F,42,-9
C=CCN/C=C/O>>C=CCC(O)C=N,32,-14
C=CCN/C=C/O>>C=C[CH-]/[NH+]=C\CO,45,19
C=CCN/C=C/O>>C=CC.N=C=CO,62,26
C=CCN/C=C/O>>C=CC/N=C/CO,63,-7
C=CCN/C=C/O>>C[C@@H]1CN=C[C@@H]1O,67,-25
C=CCN/C=C/O>>C#CNCC=C.O,78,28
O=C=C1CC=C1Br>>C=CC(Br)=C=C=O,37,-3
O=C=C1CC=C1Br>>O=CC1=C(Br)C=C1,70,27
O=C=C1CC=C1Br>>O=C1[C@@H]2C=C[C@]12Br,71,24
CN[C@@]1(C)C[C@]1(CN)OC>>CNC1(C)C/C1=C\N.CO,81,23
N#CC(O)CCl.OC1OC(=S)O1>>OC(=C=N[C@]1(S)O[C@H](O)O1)CCl,48,23
C=C1C(C)=CC1(O)O>>C=C=C(C)C=C(O)O,40,-1
C=C1C(C)=CC1(O)O>>C=C1C(=O)C=C1C.O,43,1
C=C1C(C)=CC1(O)O>>C=C(C)C(=C)C(=O)O,54,-32